Easiest reactions found, calculated (electronic energies, gas phase; reactants and products apart; closed-shell steps only; from a machine-learned potential)

{"reactant": "ClCC1C[SiH2]1.FC1=CB1", "reactions_ev": [{"product": "FC1=CBCC(CCl)[SiH2]1", "barrier": 0.38, "reaction_energy": -3.04, "error": 0.03}, {"product": "B/C(F)=C\\[Si@H]1C[C@@H]1CCl", "barrier": 0.63, "reaction_energy": -1.34, "error": 0.03}, {"product": "F[SiH2]C(CCl)CC1=CB1", "barrier": 1.5, "reaction_energy": -3.74, "error": 0.04}, {"product": "F[SiH2]CC(CCl)C1=CB1", "barrier": 1.52, "reaction_energy": -3.8, "error": 0.03}, {"product": "B=C[C@]1(F)C[C@@H](CCl)[SiH2]1", "barrier": 1.73, "reaction_energy": -0.78, "error": 0.03}]}


{"reactant": "C=COCP.ONC1O[SiH2]1", "reactions_ev": [{"product": "C[C@H](OCP)ON[C@H]1O[SiH2]1", "barrier": 1.85, "reaction_energy": -0.98, "error": 0.03, "type": "addition"}]}


{"reactant": "C=N/C(NC)=C(/C)Br", "reactions_ev": [{"product": "C/N=C1\\N(C)C1(C)Br", "barrier": 2.84, "reaction_energy": 0.59, "error": 0.09}]}


{"reactant": "C=C(C#N)CCON", "reactions_ev": [{"product": "N#CC1CCONC1", "barrier": 2.43, "reaction_energy": -0.64, "error": 0.02}, {"product": "CC1(C#N)CCON1", "barrier": 2.53, "reaction_energy": -0.55, "error": 0.02}, {"product": "C=C(C#N)CC=O.N", "barrier": 2.6, "reaction_energy": -1.31, "error": 0.09, "type": "loss of ammonia"}, {"product": "C=C=C=N.C=CON", "barrier": 3.52, "reaction_energy": 2.77, "error": 0.02}, {"product": "C/C(C#N)=C/CON", "barrier": 3.53, "reaction_energy": -0.05, "error": 0.02, "type": "[1,3] hydrogen shift"}]}


{"reactant": "C=C(C)/C(=C(/[SiH3])C=O)C(C)O", "reactions_ev": [{"product": "CC1=C(C(C)O)C([SiH3])=COC1", "barrier": 0.85, "reaction_energy": -0.33, "error": 0.03, "type": "ring closure (ring of 6)"}, {"product": "CC1=C([C@H](C)O)[C@@]2([SiH3])O[C@H]2C1", "barrier": 1.83, "reaction_energy": 0.21, "error": 0.03}, {"product": "CC1=C([C@H](C)O)[C@H]([SiH3])C(=O)C1", "barrier": 1.94, "reaction_energy": -1.03, "error": 0.09}, {"product": "CC(C)=C=C([SiH3])C=O.CC=O", "barrier": 2.13, "reaction_energy": 0.79, "error": 0.03, "type": "loss of acetaldehyde"}, {"product": "C[C@H]1C[C@@]1(C([SiH3])=C=O)[C@H](C)O", "barrier": 2.39, "reaction_energy": -0.06, "error": 0.09}]}


{"reactant": "C=C(C)C1=C2CC21", "reactions_ev": [{"product": "C=C(C)C1=CC1=C", "barrier": 1.62, "reaction_energy": -0.89, "error": 0.01, "type": "ring opening"}, {"product": "CC(C)=C1C2=CC21", "barrier": 2.97, "reaction_energy": 0.33, "error": 0.01, "type": "[1,5] hydrogen shift"}, {"product": "CC(C)=C1C2=C1C2", "barrier": 3.4, "reaction_energy": 1.34, "error": 0.09, "type": "[1,5] hydrogen shift"}]}